Isomers by computed energy, eV (gas phase, no zero-point energy; best shapes found; machine-learned potential, ±0.03 eV)

isomer,energy
C/C=C(\CC)SCC=O,0.00
C/C=C(\CC)S/C=C/O,0.24
CC[C@]12S[C@H]1[C@H](O)[C@H]2C,0.33